Isomers, calculated energies in kcal/mol (gas phase, no zero-point energy; best shapes found; ±0.6 kcal/mol)

| isomer | energy |
|---|---|
| CC(Cl)C(F)=S | 0 |
| CC(F)C(=S)Cl | 3 |
| C[C@@H]1S[C@]1(F)Cl | 7 |
| C/C(S)=C(/F)Cl | 7 |
| C=CC(F)(S)Cl | 10 |
| CC1[C-](Cl)[S+]1F | 52 |

---

| isomer | energy |
|---|---|
| C[C@@H]1N[C@@H](S)C(C)(C)O1 | 0 |
| C/C=N/C(S)C(C)(C)O | 5 |
| C/C=N\C(S)C(C)(C)O | 7 |
| C[C@@H]1[NH2+][C@@H]([S-])C(C)(C)O1 | 18 |

---

| isomer | energy |
|---|---|
| N[C@@H]1OC(=O)C=C[C@H]1Cl | 0 |
| N=CC(Cl)/C=C\C(=O)O | 9 |
| O=C1C=CC(Cl)CNO1 | 44 |
| O[C@@]12C=C[C@@H](Cl)CN1O2 | 54 |
| O=C=C/C=C(/Cl)CNO | 67 |

---

| isomer | energy |
|---|---|
| COC(=O)CC=N | 0 |
| COC(C)N=C=O | 0 |
| COC1CC(=O)N1 | 9 |
| COC1CC(O)=N1 | 24 |
| COC1C=C(O)N1 | 42 |

---

| isomer | energy |
|---|---|
| NCC1CC(=O)OC1=O | 0 |
| O=C=NCCCC(=O)O | 1 |
| O=C(O)CC1CNC1=O | 9 |
| O=C1C[C@@H]2CN[C@]2(O)O1 | 22 |
| O=C(O)CC1CN=C1O | 25 |
| O=C1NCC1C=C(O)O | 35 |
| O=C1C2CN1C(O)(O)C2 | 44 |

---

| isomer | energy |
|---|---|
| C=C(CC)N(C)C(C)C#N | 0 |
| CC=C=NC/C(CC)=N\C | 23 |
| C=NC1(CC)CN1/C=C\C | 29 |